Lowest calculated barriers found (gas phase, electronic energies; reactants and products apart; closed-shell steps only)

reactant: CC(Br)/C=C\O.FC1=C[C@H]2O[C@@H]12
product: C[C@@H](Br)[C@@H](C=O)[C@H]1[C@H](F)[C@@H]2O[C@@H]21
barrier: 111 ± 4 kJ/mol
reaction energy: -191 ± 4 kJ/mol

reactant: CC(Br)/C=C\O.FC1=C[C@H]2O[C@@H]12
product: C[C@@H](Br)/C=C\O[C@]1(F)C[C@H]2O[C@H]21
barrier: 161 ± 4 kJ/mol
reaction energy: -159 ± 4 kJ/mol

---

reactant: C[C@H]1CC(=O)[C@@H](N)N1
product: CC(N)CC(=O)C=N
barrier: 237 ± 2 kJ/mol
reaction energy: 47 ± 2 kJ/mol

reactant: C[C@H]1CC(=O)[C@@H](N)N1
product: C[C@H]1C[C@@]2(O)N[C@H]2N1
barrier: 274 ± 2 kJ/mol
reaction energy: 104 ± 2 kJ/mol

reactant: C[C@H]1CC(=O)[C@@H](N)N1
product: C=CCC(=O)C(N)N
barrier: 315 ± 2 kJ/mol
reaction energy: 63 ± 2 kJ/mol

---

reactant: O[C@]12CC[C@H]1C2.SC1=NCCS1
product: S[C@]1(O[C@]23CC[C@H]2C3)NCCS1
barrier: 157 ± 4 kJ/mol
reaction energy: -13 ± 4 kJ/mol

---

reactant: CC1C=C2N=P21C(=O)Br
product: C[C@H]1[C@H](C#N)C(=O)P1Br
barrier: 44 ± 3 kJ/mol
reaction energy: -253 ± 3 kJ/mol

reactant: CC1C=C2N=P21C(=O)Br
product: C/C=C/C#[N+]/P=C(\[O-])Br
barrier: 46 ± 3 kJ/mol
reaction energy: -134 ± 3 kJ/mol

reactant: CC1C=C2N=P21C(=O)Br
product: C[C@H]1[C@H](C#N)P1C(=O)Br
barrier: 78 ± 9 kJ/mol
reaction energy: -206 ± 3 kJ/mol

reactant: CC1C=C2N=P21C(=O)Br
product: C/C=C\C#N.O=C=PBr
barrier: 110 ± 3 kJ/mol
reaction energy: -171 ± 3 kJ/mol

---

reactant: C[SiH2][C@H](N=O)[C@@H](C)Cl
product: C[SiH2]O/N=C/C(C)Cl
barrier: 99 ± 2 kJ/mol
reaction energy: -153 ± 2 kJ/mol

reactant: C[SiH2][C@H](N=O)[C@@H](C)Cl
product: C/C=C(\N=O)[SiH2]C.Cl
barrier: 214 ± 2 kJ/mol
reaction energy: 79 ± 2 kJ/mol

reactant: C[SiH2][C@H](N=O)[C@@H](C)Cl
product: C[SiH2]/C(=N\O)C(C)Cl
barrier: 219 ± 2 kJ/mol
reaction energy: -69 ± 2 kJ/mol

reactant: C[SiH2][C@H](N=O)[C@@H](C)Cl
product: C=CCl.C[SiH2]/C=N/O
barrier: 222 ± 2 kJ/mol
reaction energy: 55 ± 2 kJ/mol

reactant: C[SiH2][C@H](N=O)[C@@H](C)Cl
product: C=CCl.C[SiH2]/C=N\O
barrier: 229 ± 2 kJ/mol
reaction energy: 56 ± 2 kJ/mol

---

reactant: C#CCC(N)(F)OC
product: C#CCC(=N)OC.F
barrier: 150 ± 2 kJ/mol
reaction energy: 32 ± 2 kJ/mol

reactant: C#CCC(N)(F)OC
product: C=C=C.COC(=N)F
barrier: 245 ± 2 kJ/mol
reaction energy: 61 ± 2 kJ/mol

reactant: C#CCC(N)(F)OC
product: C#CCC(=N)F.CO
barrier: 248 ± 2 kJ/mol
reaction energy: 79 ± 2 kJ/mol

reactant: C#CCC(N)(F)OC
product: C#CCC(=O)F.CN
barrier: 282 ± 2 kJ/mol
reaction energy: 25 ± 2 kJ/mol

reactant: C#CCC(N)(F)OC
product: C=C1CC(F)(OC)N1
barrier: 341 ± 2 kJ/mol
reaction energy: -35 ± 2 kJ/mol

---

reactant: C=N/C=C/C(C)C1=CCC=N1
product: C=N/C=C/C(C)C1=NC=CC1
barrier: 126 ± 3 kJ/mol
reaction energy: 0 ± 3 kJ/mol

---

reactant: C=C(S)C(O)P.C=C1C/C1=N/O
product: C=C1C[C@]1(N=O)[C@@](C)(S)[C@@H](O)P
barrier: 123 ± 4 kJ/mol
reaction energy: -98 ± 4 kJ/mol

reactant: C=C(S)C(O)P.C=C1C/C1=N/O
product: C=C1C=C1N(O)C[C@H](S)[C@@H](O)P
barrier: 201 ± 4 kJ/mol
reaction energy: -29 ± 4 kJ/mol